Addition, calculated (gas phase, electronic energies; relative to separate molecules; machine-learned potential, ±4 kJ/mol)

reaction energy, barrier in kJ/mol
COOCC(N)=O.F | COOCC(N)(O)F | 10 | 117
C/C(N)=C(/C)Cl.C=C=CCC=C | C=C=CCCCC(C)(Cl)C(C)=N | -119 | 120
ClC1=CCCO1.O=C1CN1 | O=C1CN1C1(Cl)CCCO1 | -121 | 127
C=C(C=O)NC.N=CC1(O)N=N1 | C/N=C(/C=O)CC(N)C1(O)N=N1 | -71 | 147
C/C(S)=C(\N)O.CSc1csnc1C | CS[C@]1([C@](N)(O)C(C)=S)CSN=C1C | 18 | 159
C=C=C(P)C=C.ClN=C1CC1 | C=C=C(P)CCN(Cl)C1=CC1 | 17 | 219